Calculated barriers (electronic energies, gas phase; relative to the pair in contact; machine-learned potential, ±0.5 kcal/mol)

reactant: C[C:2]#[O+:3].N#CC[SiH2:1]Cl
product: C/[CH:2]=[O+:3]/[SiH:1](Cl)CC#N
bonds: broken Si1–H4; formed Si1–O3, H4–C2
barrier: 31 kcal/mol

reactant: C[C:3]#[O+:4].Cl[SiH2][CH2:1]C#[N:2]
product: C[C:3]([N:2]=C=[CH:1][SiH2]Cl)=[OH+:4]
bonds: broken C1–H5; formed N2–C3, H5–O4
barrier: 39 kcal/mol

* * *

reactant: Cl[SiH2][NH2:1].[NH4+:2]
product: Cl[SiH2][NH3+:1].[NH3:2]
bonds: broken N2–H3; formed N1–H3
barrier: 3 kcal/mol

reactant: N[SiH2:1]Cl.[NH4+:2]
product: N[SiH:1](Cl)[NH3+:2].[H:3][H:4]
bonds: broken Si1–H3, N2–H4; formed Si1–N2, H3–H4
barrier: 44 kcal/mol

reactant: N[SiH2:1][Cl:2].[NH4+:3]
product: N[SiH2:1][NH3+:3].[ClH:2]
bonds: broken Si1–Cl2, N3–H4; formed Si1–N3, Cl2–H4
barrier: 50 kcal/mol